Lowest calculated barriers found (gas phase, electronic energies; relative to separate molecules; ±0.8 kcal/mol)

reaction, reaction energy, barrier (kcal/mol)
BrC1(Br)CO1.CC(C)=CC=O >> CC(C)=CC(Br)OCC(=O)Br  -40  12